Calculated relative energies of isomers, eV (gas phase, no zero-point energy; best shapes found)

| isomer | energy |
|---|---|
| C1=CN[SiH2]C1 | 0.00 |
| C=C=C[SiH2]N | 0.86 ± 0.02 |
| C/C=C\[SiH]=N | 1.26 ± 0.02 |
| C=CC1N[SiH2]1 | 1.77 ± 0.02 |

| isomer | energy |
|---|---|
| C#CCCC(=O)N(C)CCC#C | 0.00 |
| C#CCCC1OC=C=CCN1C | 1.59 ± 0.04 |
| C#CCCN(C)C1CC=C=CO1 | 1.98 ± 0.04 |
| C#CCCN(C)C1(O)C=C=CC1 | 2.64 ± 0.04 |

| isomer | energy |
|---|---|
| CC1=CC=NC1N | 0.00 |
| CC#CCNC=N | 1.20 ± 0.02 |
| CC#CC/N=C/N | 1.25 ± 0.02 |
| C/C=C1\CN1C=N | 1.78 ± 0.02 |

| isomer | energy |
|---|---|
| CC(=O)NCN(C)C(C)=O | 0.00 |
| CC(=O)N(C)C/N=C(\C)O | 0.64 ± 0.03 |
| C=C(O)NCN(C)C(C)=O | 1.13 ± 0.03 |
| CC(=O)[NH+](C)C/N=C(/C)[O-] | 2.34 ± 0.03 |

| isomer | energy |
|---|---|
| N=CC(Cl)=C=CC=O | 0.00 |
| N/C=C(/Cl)C#CC=O | 0.02 ± 0.02 |
| NC1OC=C=C=C1Cl | 2.21 ± 0.02 |

| isomer | energy |
|---|---|
| CC1(C)CC(=O)N(COC(F)(F)F)C1 | 0.00 |
| CC(C)=CC(=O)N(C)COC(F)(F)F | 0.90 ± 0.04 |
| C=C(C)CC(=O)N(C)COC(F)(F)F | 1.03 ± 0.04 |
| CC1=CC(N(C)COC(F)(F)F)OC1 | 1.67 ± 0.04 |

| isomer | energy |
|---|---|
| C/C(N=O)=C1\C(=O)CC1O | 0.00 |
| C=CC(=C=O)/C(C)=N\OO | 1.84 ± 0.09 |
| C/C(=N/OO)C1=CCC1=O | 1.88 ± 0.09 |
| CC(=[N+]=O)C1=CCC1([O-])O | 2.20 ± 0.09 |

| isomer | energy |
|---|---|
| CNc1cc(=O)[pH]n1N | 0.00 |
| C/N=C1\CC(=O)NN1P | 0.13 ± 0.03 |
| NN(P)C1=CC(=O)CN1 | 0.24 ± 0.03 |
| C/N=c1\cc(O)[nH]n1P | 0.67 ± 0.03 |
| C/N=C(\C=C=O)N(N)P | 1.14 ± 0.03 |
| C=N/C(=C\C=O)N(N)P | 1.55 ± 0.03 |
| C/N=C(\C=C=O)N([NH3+])[PH-] | 2.63 ± 0.03 |

| isomer | energy |
|---|---|
| CCC(=O)CCC=O | 0.00 |
| C=C(CC)OC(C)=O | 0.02 ± 0.01 |
| C=C1CCC(CO)O1 | 0.54 ± 0.01 |
| C=COCC(=O)CC | 0.98 ± 0.01 |
| C=C(CC)OCC=O | 1.03 ± 0.01 |
| C=C(CC)OC1CO1 | 1.77 ± 0.01 |

| isomer | energy |
|---|---|
| CCC1=COC(=O)C1Cl | 0.00 |
| CC/C(C=O)=C(\Cl)C=O | 0.80 ± 0.03 |
| CCC1=C(Cl)C(=O)C1O | 1.06 ± 0.03 |
| CC/C(=C/O)C(Cl)=C=O | 1.32 ± 0.03 |